Isomers by computed energy, kJ/mol (gas phase, no zero-point energy; best shapes found; ±3 kJ/mol)

CCOC1=CC(Cl)NC=C1  0
CCOC1=CC(Cl)=NCC1  8
CCOC1=CCNC(Cl)=C1  45
C=C/C(=C\C(=N)Cl)OCC  83
CCOC1=C[C@H](Cl)N2C[C@@H]12  115
CCOC1=C[CH-][NH+]=C(Cl)C1  146

C=C[C@H]1CC[C@H](C)SC1  0
C=CC1CSC(C)(C)C1  2
C=C1CCCC(C)CS1  11
C[C@H]1CS[C@@]2(C)C[C@@H]1C2  22
C=CC(C)CSC(=C)C  81